Loss of propene, calculated barrier and reaction energy (gas phase, no zero-point energy; products apart; closed-shell steps only)

(barrier, reaction energy; kJ/mol)
C=CCCNC(=O)C(N)P(C)C → C=CC.C=NC(=O)C(N)P(C)C: 418 ± 4, 145 ± 4
C=CCC(N)C(=O)NCC(=O)OC → C=CC.COC(=O)CNC(=O)C=N: 214 ± 4, 84 ± 4
C=C(C)C(N)C(=O)NC → C=CC.CNC(=O)C=N: 447 ± 3, 93 ± 3
C/C=C/C(O)(OCC)OCS → C=CC.CCOC(=O)OCS: 306 ± 3, -31 ± 3
C/C=C/[C@@H](N)[C@H](O)CC → C=CC.CCC(O)C=N: 444 ± 3, 87 ± 3
CC/C=C\CCCC → C=CC.C=CCCC: 252 ± 1, 100 ± 1
CCCNC(=O)CN → C=CC.NCC(N)=O: 370 ± 2, 83 ± 2
CC(C)N=[N+]=[N-] → C=CC.[N-]=[N+]=N: 188 ± 2, 90 ± 2
CCCNC(Cl)=C=O → C=CC.N=C(Cl)C=O: 220 ± 2, 19 ± 2
CC(C)CNC(=O)C(N)N → C=CC.CNC(=O)C(N)N: 369 ± 9, 112 ± 3
C=CCCNC(=O)C(C)N → C=CC.C=NC(=O)C(C)N: 427 ± 3, 147 ± 3
CC(C)C(N)C(=O)NCCC#N → C=CC.N#CCCN/C(O)=C\N: 289 ± 4, 216 ± 4